Calculated barriers (gas phase, no zero-point energy; closed-shell steps only; ±0.6 kcal/mol)

Start: N#CC(N)CCl
  N#CC(Cl)CN   barrier 58 kcal/mol
  N#CCC(N)Cl   barrier 61 kcal/mol
  N=CCCl.[C-]#[NH+]   barrier 61 kcal/mol
  C=C(N)C#N.Cl   barrier 65 kcal/mol  (loss of hydrogen chloride)
  Cl.N#CC1CN1   barrier 68 kcal/mol  (loss of hydrogen chloride)
  N#CC([NH3+])[CH-]Cl   barrier 68 kcal/mol  ([1,3] hydrogen shift)
  CCl.N#CC=N   barrier 111 kcal/mol  (loss of chloromethane)

Start: CC1C(=O)C=C(O)N1C
  CC1C(=O)C=C([O-])[NH+]1C   barrier 44 kcal/mol  ([1,3] hydrogen shift)
  CC1C(=O)CC(=O)N1C   barrier 54 kcal/mol  ([1,3] hydrogen shift)
  C/N=C(O)/C=C1/OC1C   barrier 58 kcal/mol  ([1,5] shift of a group)
  CC1=C([O-])CC(O)=[N+]1C   barrier 65 kcal/mol  (hydrogen shift)
  Cc1c(O)cc(O)n1C   barrier 73 kcal/mol  ([1,3] hydrogen shift)
  CC1C(O)=C=C(O)N1C   barrier 74 kcal/mol  ([1,3] hydrogen shift)

Start: COCSC(=O)C(C)=O
  C=C([O-])/C(O)=[S+]/COC   barrier 59 kcal/mol  ([1,4] hydrogen shift)
  C=C(O)C(=O)SCOC   barrier 74 kcal/mol  ([1,3] hydrogen shift)
  C=O.COC(=S)C(C)=O   barrier 87 kcal/mol  (loss of formaldehyde)

Start: N#CC(N)([SiH3])CC(F)F
  NC(=C=N[SiH3])CC(F)F   barrier 52 kcal/mol  ([1,3] shift of a group)
  N#CC([NH3+])([SiH2-])CC(F)F   barrier 58 kcal/mol  ([1,3] hydrogen shift)
  N#CC(CC(F)F)[SiH2]N   barrier 68 kcal/mol
  F.N#CC(N)([SiH3])/C=C/F   barrier 70 kcal/mol  (loss of hydrogen fluoride)
  C=C(F)F.N=C=C(N)[SiH3]   barrier 80 kcal/mol
  CC(F)F.N#CC(=N)[SiH3]   barrier 114 kcal/mol